Calculated relative energies of isomers, kJ/mol (gas phase, no zero-point energy; best shapes found; from a machine-learned potential, ±3 kJ/mol)

CCC1=NCC(N)(F)C=N1 < CC[C@]12N=C[C@](F)(CN1)N2 < CCC1=NC[C@]2(F)N[C@@H]2N1 < CCC(/N=C\C(=N)F)=N/C < C=N/C(CC)=N\C=C(/N)F < CCC1=NC=C(F)CN1N
0, 40, 56, 76, 84, 117

C[C@@H]1[C@@H](S)CO[C@]1(C)O < C[C@@H]1[C@@H](S)CO[C@@]1(C)O < CC(=O)[C@H](C)[C@@H](S)CO < C[C@@H]1[C@H](CO)S[C@@]1(C)O
0, 4, 24, 47